Addition, calculated barrier and reaction energy (gas phase, electronic energies; relative to separate molecules; closed-shell steps only; from a machine-learned potential)

(barrier, reaction energy; eV)
C=CO.CCc1ccco1 | C/C=C1\OC=C[C@@H]1[C@@H](C)O | 1.84 ± 0.02 | -0.34 ± 0.02
C=CC(=C)C.COC=O | C=CC(=C)COCOC | 2.70 ± 0.02 | +0.71 ± 0.02
BO.Clc1ccc(-c2ccco2)cc1 | BO[C@@H]1C=C(Cl)C=C[C@H]1c1ccco1 | 3.04 ± 0.04 | +1.01 ± 0.04
Cl.Clc1ccco1 | ClC1=CCC(Cl)O1 | 1.72 ± 0.02 | -0.13 ± 0.02
CC(=O)O.O=CCCl | CC(=O)OC(O)CCl | 0.33 ± 0.02 | -0.65 ± 0.02
C=CO.Fc1ccco1 | O=CCC1C=C(F)OC1 | 1.46 ± 0.03 | -0.72 ± 0.03
BC.COCc1ccco1 | CBC1(COC)C=CCO1 | 1.11 ± 0.03 | -0.51 ± 0.03
CNC.O=Cc1ccco1 | CN(C)C1CC=C(C=O)O1 | 2.09 ± 0.03 | -0.34 ± 0.03
C=CO.NC(=O)c1ccco1 | NC(=O)[C@@H]1OC=C[C@H]1CC=O | 1.59 ± 0.03 | -0.55 ± 0.03
CC(=O)O.NC(=O)C=O | CC(=O)OC(O)C(N)=O | 1.78 ± 0.03 | -0.63 ± 0.03
C=P.O=CC(F)F | FC(F)=COCP | 1.72 ± 0.02 | 0.00 ± 0.02
Br.OCc1ccco1 | OC[C@@H]1OC=C[C@H]1Br | 1.19 ± 0.03 | -0.20 ± 0.03
C=CO.Fc1ccco1 | C=C(O)C1(F)C=CCO1 | 2.20 ± 0.03 | -0.76 ± 0.03
Cl.Fc1ccc(-c2ccco2)cc1 | FC1=CC=C(c2ccco2)CC1Cl | 2.11 ± 0.04 | +0.58 ± 0.04
C=O.NO | OCNO | 1.17 ± 0.01 | -0.92 ± 0.01